Computed reactions and their energies (gas phase, electronic energies; reactants and products apart; closed-shell steps only; ±0.7 kcal/mol)

Start: C=C1CC1(CS)OC(F)F
→ C=S.CC1=C(OC(F)F)C1: ΔE = 41.6 kcal/mol
→ CC1=C(CS)C1.O=C(F)F: ΔE = 9.6 kcal/mol
→ FC(F)O[C@@]12CSC[C@@H]1C2: ΔE = -30.3 kcal/mol
→ C=C1CC1OC(F)F.C=S: ΔE = 31.3 kcal/mol


Start: C=CC/C=C/Br.NC=C=C(N)F
→ C=CCCC(Br)/C(=C/N)C(=N)F: ΔE = -62.2 kcal/mol  (addition)


Start: C=C1PNC1=O.CNP(N)CBr
→ C=CPN=C=O.CNP(N)CBr: ΔE = -6.7 kcal/mol
→ CN(P(N)CBr)C1(C)PNC1=O: ΔE = -17.9 kcal/mol  (addition)


Start: CC(C)N(C)C(=O)S
→ CC(C)N(C)C(O)=S: ΔE = 0.6 kcal/mol  ([1,3] hydrogen shift)
→ CC(C)[NH+](C)C(=O)[S-]: ΔE = 11.0 kcal/mol  ([1,3] hydrogen shift)
→ C/N=C(/O)S.C=CC: ΔE = 35.6 kcal/mol  (loss of propene)
→ C=CC.CNC(=O)S: ΔE = 20.7 kcal/mol  (loss of propene)